Isomers, calculated energies in kJ/mol (electronic energies, gas phase; best shapes found)

| isomer | energy |
|---|---|
| CCOC(OC)C(N)=S | 0 |
| CO[C@H]1OCC[C@]1(N)S | 2 ± 3 |
| CCOC(OC)C(=N)S | 54 ± 3 |

| isomer | energy |
|---|---|
| C=CC(CC)/C(C)=N\O | 0 |
| C/C=N/OC/C=C\CC | 45 ± 3 |
| C=C[C@H](CC)[C@H](C)N=O | 71 ± 3 |

| isomer | energy |
|---|---|
| C=C[C@@]12CC[C@@H](CC1)S2 | 0 |
| C=C[C@]12CC[C@@H](S)[C@H]1C2 | 71 ± 3 |
| C=C=C1CCC(S)CC1 | 77 ± 3 |
| C=C=C(CC)CCC=S | 163 ± 3 |

| isomer | energy |
|---|---|
| C=C1C=CC=C=CO1 | 0 |
| OC1=CC2=CC2=CC1 | 3 ± 1 |
| C#CC=C=CC(=C)O | 9 ± 1 |
| OC12C=C1C=C=CC2 | 170 ± 1 |

| isomer | energy |
|---|---|
| CNC(C)(C)OC=O | 0 |
| CC1(C)NCC(O)O1 | 9 ± 2 |
| CC(C)=NCC(O)O | 39 ± 2 |
| CC(C)(O)NCC=O | 48 ± 2 |
| C=C(C)NCC(O)O | 66 ± 2 |

| isomer | energy |
|---|---|
| C=C1C[C@H]2C[C@@H]1[C@H](N)C2 | 0 |
| C=C1C[C@@H]2C[C@@H](N)C[C@H]12 | 69 ± 3 |
| C#CC[C@H]1CC[C@H](N)C1 | 111 ± 3 |
| C#CCC(C)CCC=N | 156 ± 3 |
| C#CCC(CC)CC=N | 156 ± 3 |

| isomer | energy |
|---|---|
| C=C(CC)C(=O)C(C)Cl | 0 |
| CC(Cl)C(=O)C1(C)CC1 | 20 ± 3 |
| C=C(CC)/C(O)=C(/C)Cl | 51 ± 3 |

| isomer | energy |
|---|---|
| C=C1CC(O)(O)CC(=S)S1 | 0 |
| OC1(O)C=C(S)CC(=S)C1 | 18 ± 3 |
| C=C1CC(O)(O)C(C=S)S1 | 41 ± 3 |
| CC(=S)CC(O)(O)C=C=S | 100 ± 3 |
| CC(=S)CC(O)(O)C#CS | 169 ± 3 |

| isomer | energy |
|---|---|
| C=NC1COC1=O | 0 |
| O=C1CN=C1CO | 47 ± 2 |
| O=C=C1COCN1 | 59 ± 2 |
| C=NC(=C=O)CO | 64 ± 2 |
| C=NC1=C(O)OC1 | 112 ± 2 |

| isomer | energy |
|---|---|
| CC(=O)OC1CCCC1 | 0 |
| CC(=O)[C@H]1CC[C@@H](O)C1 | 37 ± 2 |
| C[C@]1(O)O[C@@H]2CCC[C@@H]21 | 85 ± 2 |
| C=C(O)OC1CCCC1 | 108 ± 2 |